Calculated relative energies of isomers, kJ/mol (electronic energies, gas phase; best shapes found; from a machine-learned potential, ±2 kJ/mol)

| isomer | energy |
|---|---|
| CC/C=C1/NCN1N | 0 |
| CCC#CN(N)CN | 39 |
| CC/C=[C-]/[N+](=N)CN | 112 |
| CCC#CN([NH3+])[CH-]N | 351 |